[1,5] shift of a group, calculated (gas phase, electronic energies; closed-shell steps only; from a machine-learned potential)

(barrier, reaction energy; kcal/mol)
C=NC1=CC(C)N=N1 → C=Nc1ccn(C)n1: 42.9 ± 0.6, -21.1 ± 0.6
CCC1(F)C=CC=C1F → CCC1C=CC(F)=C1F: 49.7 ± 0.6, +1.3 ± 0.6
CC(=S)C#COC(C)CO → CC(=C=C=O)SC(C)CO: 50.1 ± 0.8, -22.4 ± 0.7
S=C(Cl)C1CON1 → [O-]NC1C[S+]=C1Cl: 59.4 ± 2.1, +21.5 ± 2.1
CO/N=C(/CCS)C(=O)F → CO/C(F)=C(/CCS)N=O: 71.7 ± 0.7, +30.9 ± 0.7
OC/C=C1\C=CC=[S+]1 → C=CC1=[S+]C(O)C=C1: 83.8 ± 0.6, +8.9 ± 0.6